Calculated relative energies of isomers, kcal/mol (electronic energies, gas phase; best shapes found; from a machine-learned potential, ±0.5 kcal/mol)

isomer,energy
CC1NC=CC1=N,0.0
CC1N=CCC1=N,1.9
N=C1CC=NCC1,2.7
C=CC(=N)/C=C/N,15.9
C=CC(=N)CC=N,16.4
C=C=C(N)CC=N,33.9
C1=C2CC(NC1)N2,74.6